Isomers by computed energy, kcal/mol (electronic energies, gas phase; best shapes found; from a machine-learned potential, ±0.5 kcal/mol)

| isomer | energy |
|---|---|
| CC1=CNN=CC1Br | 0 |
| CC1(CBr)C=NN=C1 | 10 |
| C[C@]12CN=N[C@H]1[C@H]2Br | 24 |

---

| isomer | energy |
|---|---|
| O=C(O)C([O-])O | 0 |
| O=CC([O-])(O)O | 2 |
| O=C(O)CO[O-] | 73 |